Computed reactions, easiest found (gas phase, no zero-point energy; reactants and products apart; machine-learned potential)

**COC(=O)Cc1ccco1.S**

| product | barrier (kcal/mol) | reaction energy (kcal/mol) | kind |
|---|---|---|---|
| COC(O)(S)Cc1ccco1 | 38.2 ± 0.8 | 5.2 ± 0.8 | addition |
| COC(=O)C[C@H]1C=C[C@H](S)O1 | 39.0 ± 0.8 | -2.5 ± 0.8 | addition |
| CO.O=C(S)Cc1ccco1 | 43.6 ± 0.8 | 9.8 ± 0.8 |  |
| COC(=O)CC1=CC(S)CO1 | 44.0 ± 0.8 | -3.6 ± 0.8 | addition |
| COC(=O)CC1(S)CC=CO1 | 48.4 ± 0.8 | -3.5 ± 0.8 | addition |
| COC(=O)CC1=CCC(S)O1 | 49.3 ± 0.8 | -5.0 ± 0.8 | addition |
| COC(=O)C[C@H]1OC=C[C@@H]1S | 49.4 ± 2.1 | -4.1 ± 0.8 | addition |

**CC(=O)OCS(C)(=O)=O.S**

| product | barrier (kcal/mol) | reaction energy (kcal/mol) | kind |
|---|---|---|---|
| CC(O)(S)OCS(C)(=O)=O | 40.1 ± 0.7 | 7.4 ± 0.7 | addition |
| COC(C)=O.CS(=O)(=O)S | 71.8 ± 2.1 | 2.0 ± 0.7 |  |

**COC(=O)Cc1ccccc1.S**

| product | barrier (kcal/mol) | reaction energy (kcal/mol) | kind |
|---|---|---|---|
| COC(O)(S)Cc1ccccc1 | 39.3 ± 0.8 | 5.5 ± 0.8 | addition |
| COC(=O)CC1(S)C=CC=CC1 | 56.7 ± 0.8 | 14.1 ± 0.9 | addition |
| COC(=O)CC1=CC=CCC1S | 57.6 ± 0.8 | 11.6 ± 0.9 | addition |
| COC(=O)CC1=CC=CC(S)C1 | 58.5 ± 0.8 | 11.5 ± 0.9 | addition |
| COC(=O)CC1=CC(S)CC=C1 | 60.0 ± 2.2 | 12.4 ± 0.8 | addition |
| COC(=O)S.Cc1ccccc1 | 76.9 ± 0.8 | 1.6 ± 0.8 |  |
| COS.O=CCc1ccccc1 | 100.0 ± 0.8 | 39.8 ± 0.8 |  |

**COC(=O)CC#N.S**

| product | barrier (kcal/mol) | reaction energy (kcal/mol) | kind |
|---|---|---|---|
| COC(O)(S)CC#N | 39.9 ± 0.6 | 5.0 ± 0.6 | addition |
| CO.N#CCC(=O)S | 44.7 ± 0.6 | 11.3 ± 0.6 |  |
| COC(=O)CC(=N)S | 49.5 ± 0.6 | -8.7 ± 0.6 | addition |
| COC(=O)C[C]NS | 59.9 ± 0.6 | 42.6 ± 0.6 | addition |

**COC(=O)CCCO.S**

| product | barrier (kcal/mol) | reaction energy (kcal/mol) | kind |
|---|---|---|---|
| COC(O)(S)CCCO | 39.4 ± 0.6 | 8.4 ± 0.6 | addition |
| CO.O=C(S)CCCO | 42.9 ± 0.6 | 11.4 ± 0.6 |  |

**COC(=O)C[N+](=O)[O-].S**

| product | barrier (kcal/mol) | reaction energy (kcal/mol) | kind |
|---|---|---|---|
| COC(=O)C[N+]([O-])(O)S | 41.7 ± 0.7 | 21.0 ± 0.6 | addition |
| CO.O=C(S)C[N+](=O)[O-] | 44.5 ± 0.6 | 12.2 ± 0.6 |  |